[2+2] cycloaddition: 8 computed examples (electronic energies, gas phase; relative to separate molecules; closed-shell steps only; ±4 kJ/mol)

reaction energy in kJ/mol
CNNC1=CS1.NOC(F)C=S | CNN[C@]12S[C@@H]([C@@H](F)ON)[C@H]1S2 | -240
C1=C(C2=NC2)N1.N=CON=C=S | N=CO/N=C1/SC2/C(=C3\C[N-]3)[NH+]12 | -70
C1=C(C2=NC2)N1.N=CON=C=S | N=CON1C(=S)[C@]2(C3=NC3)N[C@H]12 | -206
CCCC(=S)S.O=C(Br)C1=CN1 | CCCC1(S)SC2/C(=C(/[O-])Br)[NH+]21 | -90
CN=C=C(C)O.N#COCO | C/N=C1/C(OCO)=NC1(C)O | -146
C=C=C=C.C=CC[SiH2]C | C=C=C1CCC1C[SiH2]C | -121
C/N=C1/CCN1.FC1SC1=C=S | CN1[C@]2(CCN2)C(=S)[C@]12S[C@H]2F | -104
CC(=N)SN.CC(Br)/C=C\F | C[C@H](Br)[C@H]1N[C@@](C)(SN)[C@H]1F | -33